Computed reactions and their energies (gas phase, no zero-point energy; products apart; ±0.5 kcal/mol)

CC(=O)C([CH2:1][S:3][CH3:4])=[O:2] → CC(=O)C(=[CH2:1])[OH:2].[S:3]=[CH2:4] (fragmentation): broken C1-S3, C4-H5; formed O2-H5; ΔE = +29.4 kcal/mol

C[C:1](C(=O)[CH2:3][S:4]C)=[O:2] → C[C:1]1([OH:2])C([O-])=[CH:3][S+:4]1C (rearrangement): broken C3-H5; formed C1-S4, O2-H5; ΔE = +37.1 kcal/mol

CS[CH2:1]C(C(C)=O)=[O:2] → CS/[CH:1]=C(\C(C)=O)[OH:2] ([1,3] hydrogen shift): broken C1-H3; formed O2-H3; ΔE = +4.1 kcal/mol

CSCC(=O)C([CH3:1])=[O:2] → CSCC(=O)C(=[CH2:1])[OH:2] ([1,3] hydrogen shift): broken C1-H3; formed O2-H3; ΔE = +6.8 kcal/mol

C[C:1](C(=O)CS[CH3:3])=[O:2] → C[C:1]1([OH:2])C(=O)CS[CH2:3]1 (rearrangement): broken C3-H4; formed C1-C3, O2-H4; ΔE = -8.7 kcal/mol

CC(=O)CC[C:1](C(=O)[CH2:3]C=[O:4])=[O:2] → CC(=O)CC[C:1]1([OH:2])C(=O)[CH:3]=C[O:4]1 (rearrangement): broken C3-H5; formed C1-O4, O2-H5; ΔE = -2.0 kcal/mol

CC([CH2:3]C[C:1](C(=O)CC=O)=[O:2])=[O:4] → CC1=[CH:3]C[C:1](C(=O)CC=O)([OH:2])[O:4]1 (rearrangement): broken C3-H5; formed C1-O4, O2-H5; ΔE = +4.0 kcal/mol

CC(=O)C[CH2:1]C(C(=O)C[CH:3]=[O:4])=[O:2] → CC(=O)C/[CH:1]=C1/C(=O)C[CH:3]([OH:4])[O:2]1 (rearrangement): broken C1-H5; formed O2-C3, O4-H5; ΔE = 0.0 kcal/mol

CC(=O)CCC(=O)C(=[O:1])[CH2:2]C=O → CC(=O)CCC(=O)/C([OH:1])=[CH:2]\C=O ([1,3] hydrogen shift): broken C2-H3; formed O1-H3; ΔE = +3.0 kcal/mol

O=CCC(=O)C(=O)CCC([CH3:1])=[O:2] → O=CCC(=O)C(=O)CCC(=[CH2:1])[OH:2] ([1,3] hydrogen shift): broken C1-H3; formed O2-H3; ΔE = +13.0 kcal/mol